Calculated barriers (electronic energies, gas phase)

reaction, barrier (kcal/mol)
O/C=C1/CNC12CC2 -> CCC1=C(C=O)CN1 | 32.4 ± 0.6
O/C=C1/CNC12CC2 -> CCC1=NC/C1=C/O | 57.2 ± 2.1
O/C=C1/CNC12CC2 -> [O-]/C=C1/C[NH2+]C12CC2 | 57.8 ± 0.6
O/C=C1/CNC12CC2 -> O=CC1CNC12CC2 | 61.6 ± 0.6
O/C=C1/CNC12CC2 -> OCC12CN1C21CC1 | 90.1 ± 0.6
OC(Cl)CC1CC1 -> Cl.O=CCC1CC1 | 33.5 ± 0.5
OC(Cl)CC1CC1 -> Cl.O/C=C/C1CC1 | 43.7 ± 0.5
OC(Cl)CC1CC1 -> OC(CCl)C1CC1 | 73.5 ± 0.5
OC(Cl)CC1CC1 -> Cl/C=C/C1CC1.O | 79.0 ± 0.5
OC(Cl)CC1CC1 -> CC1CC1.O=CCl | 92.2 ± 0.5
C=C=NC(=C=C)/C(N)=C(\N)O -> N#CCCC#C/C(N)=C(\N)O | 28.3 ± 0.8
C=C=NC(=C=C)/C(N)=C(\N)O -> C=C=C1[N-]C(=C)C(N)(O)C1=[NH2+] | 37.5 ± 0.8
C=C=NC(=C=C)/C(N)=C(\N)O -> C=C=C1N(C=C)C1(N)C(=N)O | 52.3 ± 0.8
N=CC(CN)C(=O)Br -> C=N.N/C=C\C(=O)Br | 38.1 ± 0.6
N=CC(CN)C(=O)Br -> C=N.N/C=C/C(=O)Br | 40.7 ± 0.6
N=CC(CN)C(=O)Br -> C#N.NC/C=C(\O)Br | 47.0 ± 0.6
N=CC(CN)C(=O)Br -> N=C[C@H]1CN[C@@]1(O)Br | 55.5 ± 0.6
N=CC(CN)C(=O)Br -> N[C@H]1NC[C@@H]1C(=O)Br | 60.7 ± 0.6
N=CC(CN)C(=O)Br -> NC[C@H]1C=N[C@]1(O)Br | 84.7 ± 0.6
N=CC(CN)C(=O)Br -> C#N.NCCC(=O)Br | 94.0 ± 0.7